Calculated reactions (gas phase, electronic energies; from a machine-learned potential, ±0.8 kcal/mol)

reactant: C/C=C1/[C@@H](C)CCO[C@]1(C)S
product: C/C=C(\C(C)=S)C(C)CCO
barrier: 38.8 kcal/mol

reactant: C/C=C1/[C@@H](C)CCO[C@]1(C)S
product: C/C=C/C(C)CCOC(C)=S
barrier: 69.1 kcal/mol